Isomers by computed energy, eV (gas phase, no zero-point energy; best shapes found; machine-learned potential, ±0.03 eV)

| isomer | energy |
|---|---|
| C=CCO[SiH2]O | 0.00 |
| OC1CCO[SiH2]1 | 1.18 |
| C=CC(O)[SiH2]O | 1.23 |
| CCO[SiH2]C=O | 1.54 |

---

| isomer | energy |
|---|---|
| CCC1=C(C)N=CNC1 | 0.00 |
| CCC1=CNCN=C1C | 0.11 |
| CCC1=C(C)NCN=C1 | 0.15 |
| C=N/C(C)=C(\C=N)CC | 0.92 |
| CCC1=CNC=[NH+][C-]1C | 1.89 |

---

| isomer | energy |
|---|---|
| CC(=O)C1OCNC(=O)S1 | 0.00 |
| CC(=O)C(=S)OCNC=O | 0.29 |
| C/C(O)=C1\OCNC(=O)S1 | 0.33 |
| CC(=O)C1OCN=C(O)S1 | 0.38 |
| C=C(O)C1OCNC(=O)S1 | 0.45 |
| CC(=O)C(S)OCN=C=O | 0.54 |
| C=NC(=O)SC(O)C(C)=O | 0.57 |

---

| isomer | energy |
|---|---|
| C/N=C1\CC(Cl)(C(=O)OC)O1 | 0.00 |
| C=C1OC(Cl)(C=O)CN1OC | 2.00 |
| C=C(OC(Cl)=C=O)N(C)OC | 3.54 |